Loss of hydrogen bromide: 10 computed examples (gas phase, electronic energies; products apart; closed-shell steps only)

barrier, reaction energy in kJ/mol
CC(C)(C)/C(=C/Br)CBr → Br.CC(C)(C)C1=CC1Br: 412 ± 9, 177 ± 3
COCCC(C)(C)Br → Br.C=C(C)CCOC: 201 ± 2, 97 ± 2
CC[C@@H]1CCC[C@H](Br)C1 → Br.CCC1CC=CCC1: 241 ± 3, 94 ± 3
C=CC(=C)C(C)Br → Br.C=CC(=C)C=C: 209 ± 2, 88 ± 2
O=C(O)CCOCBr → Br.O=C1CCOCO1: 192 ± 3, 60 ± 2
CCCOCBr → Br.C1CCOC1: 264 ± 2, 29 ± 2
COC1(Br)CSN1C → Br.COC12[CH-][S+]1N2C: 84 ± 2, 101 ± 3
BrC1OC[SiH2]1 → Br.C1=[SiH]CO1: 210 ± 2, 182 ± 2
C[C@@H]1C[C@@H]([C@@H](O)Br)N1 → Br.C[C@@H]1C[C@@H](C=O)N1: 146 ± 3, 71 ± 2
FCSC1(Br)C[SiH2]1 → Br.FCSC1=C[SiH2]1: 182 ± 2, 79 ± 2